[1,3] shift of a group, calculated barrier and reaction energy (electronic energies, gas phase; closed-shell steps only; from a machine-learned potential)

barrier, reaction energy in kJ/mol
COC(F)N=C=S | CO/C=N/C(F)=S | 186 ± 2 | 27 ± 2
C/C=C(/C)OCCO | CC(=O)C(C)CCO | 304 ± 1 | -88 ± 1
BrC1=CCCC=NS1 | S=C(Br)C1CCC=N1 | 195 ± 9 | -45 ± 2
COC1(C(O)=S)CCO1 | COC1=C(O)SOCC1 | 222 ± 9 | 37 ± 3
FC1C=NO/C1=C\S | FC(S)c1ccno1 | 183 ± 2 | -75 ± 2
CN(C)C#CC(=O)P | CN(C)C(P)=C=C=O | 152 ± 2 | -53 ± 2